Easiest reactions found, calculated (electronic energies, gas phase; products apart; closed-shell steps only)

Start: CSC1CNC1=O
  C=[NH+]/C([O-])=C/SC   Ea = 44.1 ± 0.5 kcal/mol, reaction energy 32.3 ± 0.5 kcal/mol
  C=CSC.N=C=O   Ea = 55.0 ± 0.6 kcal/mol, reaction energy 7.6 ± 0.5 kcal/mol
  C=S.OC1=CCN1   Ea = 62.0 ± 0.5 kcal/mol, reaction energy 58.7 ± 0.5 kcal/mol
  CSC1CN=C1O   Ea = 64.3 ± 0.5 kcal/mol, reaction energy 15.6 ± 0.5 kcal/mol
  C=N.CSC=C=O   Ea = 65.5 ± 0.5 kcal/mol, reaction energy 37.9 ± 0.5 kcal/mol
  C[SH+]C1CN=C1[O-]   Ea = 66.2 ± 0.5 kcal/mol, reaction energy 60.9 ± 0.5 kcal/mol
  NCC1SCC1=O   Ea = 77.5 ± 0.5 kcal/mol, reaction energy 5.2 ± 0.5 kcal/mol
  CSC(=C=O)CN   Ea = 79.6 ± 0.5 kcal/mol, reaction energy 13.8 ± 0.5 kcal/mol
  CSC1=C(O)NC1   Ea = 85.9 ± 0.5 kcal/mol, reaction energy 27.4 ± 0.5 kcal/mol
  CSC(C=N)C=O   Ea = 87.8 ± 2.1 kcal/mol, reaction energy 11.6 ± 0.5 kcal/mol
  CSCCN=C=O   Ea = 92.4 ± 0.5 kcal/mol, reaction energy -7.1 ± 0.5 kcal/mol
  CSC1CN1C=O   Ea = 96.8 ± 0.5 kcal/mol, reaction energy 21.3 ± 0.5 kcal/mol
Start: O=C1N[C@@H](CO)[C@@H]1C(F)(F)F
  N[C@H]1COC(=O)[C@H]1C(F)(F)F   Ea = 54.7 ± 0.8 kcal/mol, reaction energy -11.5 ± 0.8 kcal/mol
  N=C=O.OC/C=C/C(F)(F)F   Ea = 56.0 ± 0.8 kcal/mol, reaction energy 11.5 ± 0.8 kcal/mol
  OC[C@@H]1N=C(O)[C@H]1C(F)(F)F   Ea = 63.3 ± 0.8 kcal/mol, reaction energy 14.0 ± 0.8 kcal/mol
  O[C@@]12N[C@@H](CO1)[C@@H]2C(F)(F)F   Ea = 64.7 ± 0.8 kcal/mol, reaction energy 26.1 ± 0.8 kcal/mol
  O=C1NC(CC(F)(F)F)CO1   Ea = 68.9 ± 0.8 kcal/mol, reaction energy -24.4 ± 0.8 kcal/mol
  C=O.O=C1NCC1C(F)(F)F   Ea = 99.8 ± 0.8 kcal/mol, reaction energy 22.1 ± 0.8 kcal/mol
  O=CN1[C@@H](CO)[C@@H]1C(F)(F)F   Ea = 100.6 ± 2.1 kcal/mol, reaction energy 19.9 ± 0.8 kcal/mol
  O=C=NC(CO)CC(F)(F)F   Ea = 102.3 ± 0.8 kcal/mol, reaction energy -8.3 ± 0.8 kcal/mol
Start: CN(C)[C@@H]1C(=O)N[C@@H]1CCl
  CN(C)/C=C\CCl.N=C=O   Ea = 52.9 ± 0.7 kcal/mol, reaction energy 9.1 ± 0.7 kcal/mol
  CN(C)[C@@H]1C(O)=N[C@@H]1CCl   Ea = 67.1 ± 0.7 kcal/mol, reaction energy 17.3 ± 0.7 kcal/mol
  CN(C)C1=C(O)NC1CCl   Ea = 90.1 ± 0.7 kcal/mol, reaction energy 29.9 ± 0.7 kcal/mol
  CN(C)CC(CCl)N=C=O   Ea = 95.7 ± 0.8 kcal/mol, reaction energy -8.2 ± 0.7 kcal/mol
  CN(C)C(C=N)C(=O)CCl   Ea = 104.0 ± 0.7 kcal/mol, reaction energy 13.2 ± 0.7 kcal/mol
Start: CC(=O)CC1CC(=O)N1
  C=CCC(C)=O.N=C=O   Ea = 51.4 ± 0.6 kcal/mol, reaction energy 13.6 ± 0.6 kcal/mol
  CC(=O)CC1CC(O)=N1   Ea = 64.1 ± 0.6 kcal/mol, reaction energy 16.1 ± 0.6 kcal/mol
  C=C(O)CC1CC(=O)N1   Ea = 69.3 ± 0.6 kcal/mol, reaction energy 11.8 ± 0.6 kcal/mol
  CC(=O)CC(N)C=C=O   Ea = 83.5 ± 0.6 kcal/mol, reaction energy 18.3 ± 0.6 kcal/mol
  CC(=O)CC1CN1C=O   Ea = 100.3 ± 2.1 kcal/mol, reaction energy 22.4 ± 0.6 kcal/mol
Start: CO[C@@H]1NC(=O)[C@H]1c1cccs1
  CO.O=C1N=CC1c1cccs1   Ea = 62.9 ± 0.8 kcal/mol, reaction energy 33.5 ± 0.8 kcal/mol
  COC(=N)C(C=O)c1cccs1   Ea = 91.7 ± 0.9 kcal/mol, reaction energy 2.4 ± 0.8 kcal/mol
  COC(Cc1cccs1)N=C=O   Ea = 103.7 ± 0.8 kcal/mol, reaction energy -7.3 ± 0.8 kcal/mol
Start: O=C1N[C@@H]([N+](=O)[O-])[C@H]1[C@H]1CO1
  O=C1N=C[C@H]1[C@H]1CO1.O=NO   Ea = 42.3 ± 0.8 kcal/mol, reaction energy 28.6 ± 0.8 kcal/mol
  N=C[C@H](C(=O)ON=O)[C@H]1CO1   Ea = 48.1 ± 0.8 kcal/mol, reaction energy 0.1 ± 0.8 kcal/mol
  O=[N+](O)/C=N/C([O-])=C\C1CO1   Ea = 75.8 ± 2.3 kcal/mol, reaction energy 47.3 ± 2.1 kcal/mol
Start: CC(=O)C1CNC1=O
  C/C(O)=C/CN=C=O   Ea = 49.4 ± 0.6 kcal/mol, reaction energy 3.0 ± 0.6 kcal/mol
  C=CC(C)=O.N=C=O   Ea = 50.7 ± 0.6 kcal/mol, reaction energy 9.9 ± 0.6 kcal/mol
  C=[NH+]C(=O)/C=C(/C)[O-]   Ea = 50.8 ± 0.6 kcal/mol, reaction energy 16.3 ± 0.6 kcal/mol
  CC(=O)C1CN=C1O   Ea = 65.7 ± 0.6 kcal/mol, reaction energy 18.0 ± 0.6 kcal/mol
  C/C(O)=C1/CNC1=O   Ea = 69.1 ± 0.6 kcal/mol, reaction energy 10.5 ± 0.6 kcal/mol
  C=C(O)C1CNC1=O   Ea = 70.8 ± 0.6 kcal/mol, reaction energy 11.8 ± 0.6 kcal/mol
  CC(=O)C(=C=O)CN   Ea = 76.6 ± 0.6 kcal/mol, reaction energy 9.3 ± 0.6 kcal/mol
  CC(=O)C1=C(O)NC1   Ea = 82.0 ± 0.6 kcal/mol, reaction energy 21.1 ± 0.6 kcal/mol
Start: C#C[C@@H]1C(=O)N[C@H]1CC
  C#C/C=C([O-])/[NH+]=C/CC   Ea = 45.8 ± 0.6 kcal/mol, reaction energy 26.9 ± 0.6 kcal/mol
  C#CC=C=O.CCC=N   Ea = 51.4 ± 0.6 kcal/mol, reaction energy 34.6 ± 0.6 kcal/mol
  C=C=CC(=O)N/C=C\C   Ea = 69.8 ± 0.6 kcal/mol, reaction energy -7.0 ± 0.6 kcal/mol
  C#C[C@H]1[C@H](CC)N1C=O   Ea = 96.4 ± 0.6 kcal/mol, reaction energy 20.5 ± 0.6 kcal/mol
Start: COC(=O)[C@@H]1NC(=O)[C@@H]1C1CC1
  COC(=O)/C=C\C1CC1.N=C=O   Ea = 57.9 ± 0.8 kcal/mol, reaction energy 8.1 ± 0.8 kcal/mol
  COC(=O)C=N.O=C=CC1CC1   Ea = 65.5 ± 0.9 kcal/mol, reaction energy 38.9 ± 0.8 kcal/mol
  COC(=O)[C@@H]1N=C(O)[C@@H]1C1CC1   Ea = 65.7 ± 0.8 kcal/mol, reaction energy 17.4 ± 0.8 kcal/mol
  COC(=O)C1NC(O)=C1C1CC1   Ea = 90.8 ± 0.8 kcal/mol, reaction energy 29.5 ± 0.8 kcal/mol
  COC(=O)[C@H]1[C@@H](C2CC2)N1C=O   Ea = 95.0 ± 0.9 kcal/mol, reaction energy 23.4 ± 0.8 kcal/mol
  COC(=O)/C=N/C(=O)CC1CC1   Ea = 122.2 ± 0.8 kcal/mol, reaction energy 11.0 ± 0.8 kcal/mol
Start: O=C1NCC1c1cccs1
  C=[NH+]/C([O-])=C/c1cccs1   Ea = 43.4 ± 0.7 kcal/mol, reaction energy 27.1 ± 0.8 kcal/mol
  C=Cc1cccs1.N=C=O   Ea = 52.7 ± 0.7 kcal/mol, reaction energy 6.7 ± 0.7 kcal/mol
  OC1=NCC1c1cccs1   Ea = 64.4 ± 0.7 kcal/mol, reaction energy 16.2 ± 0.7 kcal/mol
  O=C=NC/C=C1\CC=CS1   Ea = 74.2 ± 0.7 kcal/mol, reaction energy 12.0 ± 0.7 kcal/mol
  O=C1NCC=C2C=CC1S2   Ea = 76.0 ± 2.1 kcal/mol, reaction energy 33.1 ± 0.7 kcal/mol
  NCC(=C=O)c1cccs1   Ea = 80.0 ± 0.7 kcal/mol, reaction energy 14.8 ± 0.7 kcal/mol
  O=CN1CC1c1cccs1   Ea = 94.1 ± 0.7 kcal/mol, reaction energy 21.0 ± 0.7 kcal/mol
  O=C=NCCc1cccs1   Ea = 96.8 ± 0.7 kcal/mol, reaction energy -7.8 ± 0.7 kcal/mol
Start: CN(C)[C@@H]1C(=O)N[C@@H]1C(C)(C)C
  CC(C)(C)C=N.CN(C)C=C=O   Ea = 56.0 ± 0.9 kcal/mol, reaction energy 38.8 ± 0.8 kcal/mol
Start: N#C[C@@H]1C(=O)N[C@H]1CCO
  N#C/C=C/CCO.N=C=O   Ea = 50.7 ± 0.7 kcal/mol, reaction energy 8.6 ± 0.7 kcal/mol
  N#CC=C=O.N=CCCO   Ea = 53.1 ± 0.7 kcal/mol, reaction energy 33.2 ± 0.7 kcal/mol
  N#CCC1CCOC(=O)N1   Ea = 61.7 ± 0.7 kcal/mol, reaction energy -22.8 ± 0.7 kcal/mol
  N#C[C@@H]1C(O)=N[C@H]1CCO   Ea = 67.5 ± 0.7 kcal/mol, reaction energy 15.2 ± 0.7 kcal/mol
  N#CC(=C=O)C(N)CCO   Ea = 76.9 ± 0.7 kcal/mol, reaction energy 15.4 ± 0.7 kcal/mol
  N#CCC(CCO)N=C=O   Ea = 98.6 ± 0.7 kcal/mol, reaction energy -8.3 ± 0.7 kcal/mol